Calculated relative energies of isomers, kcal/mol (gas phase, electronic energies; best shapes found; from a machine-learned potential, ±0.6 kcal/mol)

| isomer | energy |
|---|---|
| CN/C=C(/O)C(=O)OC | 0.0 |
| C/N=C/C(=O)C(O)OC | 18.0 |
| C=N/C=C(/O)C(O)OC | 26.5 |
| CN=C=C(O)C(O)OC | 41.3 |